Calculated relative energies of isomers, kcal/mol (gas phase, electronic energies; best shapes found; ±0.4 kcal/mol)

CC(O)CC=S < CC(O)/C=C\S < C[C@@H]1O[C@H]1CS
0.0, 0.9, 10.3

BC1=NCC1=C < BC(=C=C)N=C < BN1[C]C(=C)C1 < BC1=NC=C1C
0.0, 3.9, 14.1, 20.9

C/C(F)=C1/C/C1=C\ON < C=C(F)C1=C(CON)C1 < C/C(F)=C1C=C\1CON
0.0, 6.8, 14.5

N#CCB([O-])O < N#CC=[B-](O)O < C#CN=[B-](O)O < N=C=C=[B-](O)O < OB(O)C1[C-]=N1
0.0, 3.9, 23.8, 33.5, 56.8

C[C@H]1C[C@]1(C)[C@H](S)[SiH2]N < CC(=N)C[C@H](C)[C@@H]([SiH3])S < C/C(=C/[SiH3])C(C)(N)CS < C[C@@]1(N)C[C@]1(C)[C@@H]([SiH3])S < C[C@@]1([NH3+])[CH-][C@]1(C)[C@@H]([SiH3])S
0.0, 13.7, 18.2, 25.2, 92.7

N/C=C\C=S < N=C/C=C/S < N=CCC=S < C1N[C@@H]2S[C@H]12 < SC1C=CN1 < SC1=[NH+][CH-]C1
0.0, 11.0, 15.0, 28.5, 32.7, 60.0